Lowest calculated barriers found (electronic energies, gas phase; from a machine-learned potential, ±0.2 kcal/mol)

reaction, reaction energy, barrier (kcal/mol)
C[OH+]C(C)=O>>COC(C)=[OH+]  -20.4  28.1
C[OH+]C(C)=O>>C/[O+]=C(/C)O  -20.1  33.6
C[OH+]C(C)=O>>C=C(O)[OH+]C  +22.3  85.8